Calculated relative energies of isomers, eV (gas phase, electronic energies; best shapes found; from a machine-learned potential, ±0.02 eV)

CC1=N[C@@H](C)[C@@H](Br)O1 < C[C@@H]1C=N[C@](C)(Br)O1 < C=C/C=N\C(C)(O)Br < C=C(Br)/N=C\C(C)O
0.00, 0.28, 0.98, 1.35

---

C=CC(=C)ON=O < C=C=CC[N+](=O)[O-] < C=C=CCON=O < C#CCO[N+](=C)[O-]
0.00, 0.59, 0.69, 1.76